Calculated relative energies of isomers, eV (gas phase, no zero-point energy; best shapes found; ±0.02 eV)

isomer,energy
CC(=O)NC(=O)O,0.00
C=C(O)NC(=O)O,0.80
C=C(O)N=C(O)O,1.56
C=C1NC(O)(O)O1,2.24
C=C([OH2+])/N=C(\[O-])O,3.37